Calculated reactions (electronic energies, gas phase; relative to separate molecules; closed-shell steps only; machine-learned potential)

Reactions of C=C([SiH3])SN.O=C(S)C#CBr

| product | barrier (eV) | kind |
|---|---|---|
| NSC(=[SiH2])C/C(=C/Br)C(=O)S | 1.20 ± 0.03 | addition |
| NSC1([SiH3])COC(S)=C=C1Br | 1.50 ± 0.04 | [4+2] cycloaddition |

* * *

Reactions of C=C(O)/C(Cl)=C/P

| product | barrier (eV) | kind |
|---|---|---|
| OC1=C(Cl)C(P)C1 | 1.75 ± 0.02 | ring closure (ring of 4) |
| CC(=O)/C(Cl)=C/P | 2.51 ± 0.02 | [1,3] hydrogen shift |
| C/C(O)=C(\Cl)C=P | 2.91 ± 0.02 | [1,5] hydrogen shift |

* * *

Reactions of CC(=O)C1(N)CCO1

| product | barrier (eV) | kind |
|---|---|---|
| C=C(N)C(C)=O.C=O | 1.70 ± 0.03 | retro-[2+2] cycloaddition |
| C=C([O-])C(=[NH2+])CCO | 2.11 ± 0.02 |  |
| CC(=O)C(=N)CCO | 2.33 ± 0.02 |  |
| C[C@@]1(O)N[C@]12CCO2 | 2.68 ± 0.02 |  |
| C=C(O)C1(N)CCO1 | 3.03 ± 0.02 | [1,3] hydrogen shift |

* * *

Reactions of O=C1C=COC1.ON1OCCO1

| product | barrier (eV) | kind |
|---|---|---|
| O=C1COC(ON2OCCO2)C1 | 1.83 ± 0.04 | addition |

* * *

Reactions of C=CN/C(OC)=C(\C)CN

| product | barrier (eV) | kind |
|---|---|---|
| C=CN=C=C(C)CN.CO | 2.55 ± 0.03 | loss of methanol |

* * *

Reactions of CNC(C)(C)[C-]1C2O[S+]12

| product | barrier (eV) | kind |
|---|---|---|
| CNC(C)(C)C(=S)C=O | 1.03 ± 0.09 |  |
| CN/C(C)=C(\C=O)SC | 2.42 ± 0.03 |  |
| C=C(C)[C-]1C2O[S+]12.CN | 3.02 ± 0.03 | loss of methylamine |